Computed barriers and reaction energies (gas phase, no zero-point energy; products apart; machine-learned potential, ±3 kJ/mol)

CC/C(=[CH:1]\O)[CH2:2][P:3](C)[SH:4] → CCC([CH2:1]O)=[CH2:2].C[P:3]=[S:4] (fragmentation): broken C2–P3, S4–H5; formed C1–H5; barrier 125 kJ/mol, ΔE = 97 kJ/mol

CC/C(=[CH:1]\O)[CH2:2][P:3](S)[CH3:4] → CCC([CH2:1]O)=[CH2:2].S[P:3]=[CH2:4] (fragmentation): broken C2–P3, C4–H5; formed C1–H5; barrier 215 kJ/mol, ΔE = 133 kJ/mol

CC/[C:1](=C\[OH:2])CP(C)S → CC[CH:1](C=[O:2])CP(C)S ([1,3] hydrogen shift): broken O2–H3; formed C1–H3; barrier 286 kJ/mol, ΔE = -27 kJ/mol